Substituent effects on [R]NC(=S)NC(F)(F)F ([1,3] hydrogen shift), computed (electronic energies, gas phase; lowest routes found; from a machine-learned potential, ±0.8 kcal/mol)

R = vinyl: C=CNC(=S)NC(F)(F)F → C=CN/C(S)=N\C(F)(F)F

| R | barrier (kcal/mol) | reaction energy (kcal/mol) |
|---|---|---|
| 4-methoxyphenyl | 32 | 7 |
| vinyl | 34 | 9 |
| oxiranyl | 34 | 9 |
| H | 34 | 8 |
| methoxycarbonyl | 40 | 11 |